Ring closure (ring of 4), calculated (gas phase, no zero-point energy; closed-shell steps only)

reaction energy in kJ/mol
C=C(Br)C(=O)C(C)N>>CC(N)C1=C(Br)CO1  113 ± 2
C=C(SC)/C(S)=C/C>>CSC1=C(S)C(C)C1  21 ± 2
C=C1CCC(Br)C=C1N>>NC1=C2CC[C@H](Br)[C@@H]1C2  220 ± 3
C=CC(=C)N(O)CC>>CCN(O)C1=CCC1  31 ± 2
C=C(SC)/C(O)=C/C>>CSC1=C(O)C(C)C1  23 ± 2
C=C(C)/C=C(\N)C(C)C>>CC1=CC(N)(C(C)C)C1  52 ± 3
S=C=NC(=C=S)N1CC1>>S=C1N=C(N2CC2)C1=S  16 ± 3
C=C(C)C=C=C=S>>CC1=CC(=C=S)C1  13 ± 2
O=CC(Br)=C=CC(F)S>>FC(S)/C=C1\OC=C1Br  69 ± 3
C=CC(=C)CC=C=O>>O=C=CCC1=CCC1  39 ± 1